Lowest calculated barriers found (gas phase, electronic energies; products apart; from a machine-learned potential)

Start: C=COC(C=C)Cc1ccccc1
→ O=CCC/C=C\Cc1ccccc1: activation energy 150 ± 2 kJ/mol   ΔE = -68 ± 2 kJ/mol
→ C=CO[C@@H]1C=C2C=CC=C[C@@H]2CC1: activation energy 377 ± 9 kJ/mol   ΔE = 28 ± 2 kJ/mol
→ C=CO[C@@H]1CC2=C[C@@H](C=CC2)C1=C: activation energy 439 ± 3 kJ/mol   ΔE = 271 ± 2 kJ/mol

Start: C=CC(O/C=C\O)S(C)=O
→ CS(=O)/C=C/CC(O)C=O: activation energy 142 ± 3 kJ/mol   ΔE = -81 ± 3 kJ/mol
→ [CH2-]/C=C(/O/C=C\O)[S+](C)O: activation energy 214 ± 3 kJ/mol   ΔE = 113 ± 3 kJ/mol
→ C=CC(O/C=C\O)[S+]([CH2-])O: activation energy 226 ± 3 kJ/mol   ΔE = 117 ± 3 kJ/mol
→ C=C=CS(C)=O.O=CCO: activation energy 258 ± 3 kJ/mol   ΔE = 79 ± 3 kJ/mol
→ CS(=O)C1CCOC=CO1: activation energy 275 ± 3 kJ/mol   ΔE = -38 ± 3 kJ/mol

Start: C=CC(F)O/C=C/S(C)(=O)=O
→ CS(=O)(=O)C(C=O)C/C=C/F: activation energy 159 ± 3 kJ/mol   ΔE = -42 ± 3 kJ/mol
→ C=CC(F)O/C=C/S(=C)(=O)O: activation energy 265 ± 3 kJ/mol   ΔE = 199 ± 3 kJ/mol
→ CS(=O)(=O)C1CC=C(F)OC1: activation energy 297 ± 3 kJ/mol   ΔE = -85 ± 3 kJ/mol
→ C=C=CO/C=C/S(C)(=O)=O.F: activation energy 305 ± 3 kJ/mol   ΔE = 135 ± 3 kJ/mol
→ C=CC1(F)OC1C=S(C)(=O)O: activation energy 329 ± 3 kJ/mol   ΔE = 186 ± 3 kJ/mol